Calculated relative energies of isomers, kcal/mol (gas phase, no zero-point energy; best shapes found; machine-learned potential)

CSCN(C=O)CC(C)=O  0.0
CSCN(C=O)CCC=O  7.3 ± 0.7
CSCN(C=O)/C=C/CO  16.7 ± 0.7
CSCN(C=O)CC1CO1  27.8 ± 0.7

CC(=O)CCN(C)C=O  0.0
C/C(O)=C/CN(C)C=O  5.7 ± 0.6
C=C(O)CCN(C)C=O  12.2 ± 0.6
CO/C=N/CCC(C)=O  18.0 ± 0.7
CC1=CCN(C)C(O)O1  18.7 ± 0.6

CCC(F)/C(C)=N\O  0.0
C=C(NO)C(F)CC  14.4 ± 0.6
CC[C@@H](F)[C@@H](C)N=O  17.8 ± 0.6

C#CC(=O)N=C=C=O  0.0
O=C=C=NC#CC=O  8.0 ± 2.1
[O-]C1=C=[N+]=C2OC=C12  48.5 ± 2.1
O=C=C=NC1=C=CO1  68.4 ± 2.1

CS(=O)(=O)CN(C=O)CC(=O)O  0.0
CS(=O)(=O)CN(C=O)C=C(O)O  24.4 ± 0.8
CS1(=O)=CN(C=O)CC(O)(O)O1  57.9 ± 0.8

CC(=O)CN(C=O)Cc1ccc(F)cc1  0.0
O=CCCN(C=O)Cc1ccc(F)cc1  6.9 ± 1.1
O=CN(/C=C\CO)Cc1ccc(F)cc1  17.1 ± 1.1
O=CN(Cc1ccc(F)cc1)CC1CO1  27.7 ± 1.1
C=C1C=CC(F)=C[C@@H]1O/C=N/C[C@@H]1CO1  75.7 ± 1.1

CS(=O)(=O)CN(C=O)Cc1cccs1  0.0
C=C1SC=CC1O/C=N\CS(C)(=O)=O  35.7 ± 1.0
CS(=O)(=O)CN(C=O)CC=C=CC=S  45.1 ± 1.0
CS1(=O)=CN(C=O)CC2(CC=CS2)O1  57.5 ± 1.0

N#Cn1ccc(=O)cc1  0.0
N#CN1C=C=C(O)C=C1  44.5 ± 0.7
C=CN(C#N)C=C=C=O  45.2 ± 0.6

C=CSC(=S)SCO  0.0
C=CSC1(S)OCS1  21.7 ± 0.6
OCS[C-]1SCC=[S+]1  25.4 ± 0.6

C#CCCN(C=O)COC  0.0
C#CCCO/C=N/COC  19.3 ± 0.7
COCN1CC=C=COC1  33.8 ± 0.7
COCN1CC=C=CC1O  36.0 ± 0.7